[R]C(C)=N with phosphaethene (addition): computed barriers against R (gas phase, no zero-point energy; relative to separate molecules; lowest routes found)

R = ethyl: C=P.CCC(C)=N → C=C(CC)NPC

barrier, eV
C=P.CC(=N)P(C)C → C=C(NPC)P(C)C: 0.81 ± 0.02
C=P.COCC(C)=N → C=C(COC)NPC: 0.93 ± 0.02
C=P.CC(=N)C(C)(C)C → C=C(NPC)C(C)(C)C: 0.87 ± 0.03
C=P.CCC(C)=N → C=C(CC)NPC: 0.86 ± 0.02
C=P.CC(=N)OC(F)(F)F → C=C(NPC)OC(F)(F)F: 1.01 ± 0.03
C=P.CC(=N)[Si](C)(C)C → C=C(NPC)[Si](C)(C)C: 0.95 ± 0.03
C=P.CC(=N)c1ccco1 → C=C(NPC)c1ccco1: 0.82 ± 0.03
C=P.CC(=N)N(C)C → C=C(NPC)N(C)C: 0.88 ± 0.02
C=P.CC=N → C=CNPC: 0.73 ± 0.02
C=P.CC(=N)C(C)C → C=C(NPC)C(C)C: 0.88 ± 0.02